Addition, calculated barrier and reaction energy (electronic energies, gas phase; relative to separate molecules; closed-shell steps only)

barrier, reaction energy in kcal/mol
C#CC/C=C\C=O.O=[O+][O-]>>C#CC/C=C\C(=O)OOO  16 ± 2  -65 ± 1
O=C/C=C\F.c1cc[nH]c1>>O/C=C\C(F)n1cccc1  26 ± 1  -17 ± 1
C=CC=O.c1cc[nH]c1>>O/C=C\Cc1ccc[nH]1  28 ± 1  -19 ± 1
C=C(C)/C=C\C=O.S>>CC(C)=CC(S)C=O  33 ± 1  -19 ± 1
C=CC=C.NCC=O>>C/C=C\CNCC=O  39 ± 1  -13 ± 1
N#CCN.[SiH4]>>NC/C=N/[SiH3]  51 ± 1  -21 ± 1
OCOCS.S/C=N/OCCl>>OCOCSC(S)NOCCl  51 ± 1  -10 ± 1
C=CC(=C)OC.NCC1CO1>>CO/C(C)=C/C[C@@H](N)[C@@H]1CO1  55 ± 2  -24 ± 1
NCB(O)O.c1c[nH]cn1>>OB(O)CNC1NC=CN1  61 ± 1  11 ± 1
NCCC(=O)O.c1cc[nH]c1>>O=C(O)CCNC1CC=CN1  70 ± 1  3 ± 1